[4+2] cycloaddition, calculated barrier and reaction energy (gas phase, no zero-point energy; relative to separate molecules)

(barrier, reaction energy; kcal/mol)
- C=CC(=C)C.C=CC=C → C=CC1CC=C(C)CC1: 23.1 ± 0.4, -39.9 ± 0.4
- C=C/C=C/C.C=COC → CO[C@H]1CCC=C[C@H]1C: 28.5 ± 0.4, -38.5 ± 0.4
- C=C/C=C\B(O)O.C=CC(=C)OC → C=C[C@]1(OC)CCC=C[C@@H]1B(O)O: 30.1 ± 2.2, -34.5 ± 0.9
- C#N.C=C/C=C\CN → NCC1C=CCN=C1: 33.5 ± 0.6, -23.8 ± 0.6
- C=C/C=C/F.CC(=O)O → C[C@]1(O)CC=C[C@@H](F)O1: 36.4 ± 0.6, -15.7 ± 0.7
- C#N.C/C=C\c1ccccc1 → C/C=C\[C@@]12C=C[C@@H](C=C1)C=N2: 47.0 ± 0.8, 25.2 ± 0.8